Isomers, calculated energies in kcal/mol (gas phase, electronic energies; best shapes found; ±0.7 kcal/mol)

| isomer | energy |
|---|---|
| N#C/C=C\COC(=O)Cc1ccco1 | 0.0 |
| C=CC(C#N)OC(=O)Cc1ccco1 | 5.8 |
| C=CC1O/C(=C/c2ccco2)OC1=N | 19.6 |

---

| isomer | energy |
|---|---|
| O=C(CBr)OC1CCOB1O | 0.0 |
| OB(O)C1=CCC(O)(CBr)O1 | 0.3 |
| O=C(CBr)O/C=C\CB(O)O | 1.5 |
| O=C(CBr)OC/C=C/B(O)O | 3.0 |
| C=CC(OC(=O)CBr)B(O)O | 5.4 |
| OB(O)C1CCO/C(=C\Br)O1 | 20.4 |

---

| isomer | energy |
|---|---|
| CC1=C(Cl)C=C(N)OC1CF | 0.0 |
| CC1=C(Cl)C=COC1(N)CF | 2.4 |
| CC1=C(CF)OC(N)C=C1Cl | 4.0 |
| C/C(C(=O)CF)=C(Cl)/C=C\N | 9.8 |
| CC1=C(CF)O[C@@H]2N[C@@H]2[C@H]1Cl | 22.7 |

---

| isomer | energy |
|---|---|
| C=C1N[SiH2]CC1=O | 0.0 |
| O=C1C[SiH2]N2CC12 | 20.6 |
| C=C(O[SiH3])C1=NC1 | 48.3 |
| O=C(C[SiH3])C1=NC1 | 61.4 |
| O/C(=C\[SiH3])C1=NC1 | 65.6 |
| O/C(C[SiH3])=C1C=N\1 | 86.6 |
| C=C([O-])C1=[N+]([SiH3])C1 | 93.2 |

---

| isomer | energy |
|---|---|
| C=C(/C=C/CN)N(C)C | 0.0 |
| CN(C)C1=CC(CN)C1 | 4.9 |
| C/C(=C/C1CN1)N(C)C | 13.8 |
| C=[N+](C)[C-](C)/C=C/CN | 24.4 |
| [CH-]=C(/C=C/CN)[NH+](C)C | 61.1 |
| C=C(/C=[C-]/C[NH3+])N(C)C | 68.9 |

---

| isomer | energy |
|---|---|
| C=CC(=C)N(C)C | 0.0 |
| CN(C)C1=CCC1 | 5.3 |
| C=C[C-](C)[N+](=C)C | 20.6 |